Calculated reaction energies (electronic energies, gas phase; relative to separate molecules; ±0.5 kcal/mol)

CC#N.[CH2-][S+](C)C
- C/[C-]=N/C[S+](C)C: reaction energy +32.7 kcal/mol